Computed reactions, easiest found (gas phase, electronic energies; products apart; ±0.7 kcal/mol)

reaction, barrier, reaction energy (kcal/mol)
CC=C=C1C[C@H](C)[C@H](N)N1>>C/C=C/C1=N[C@@H](N)[C@@H](C)C1,49.6,-24.4
CC=C=C1C[C@H](C)[C@H](N)N1>>C/C=C\C1=N[C@@H](N)[C@@H](C)C1,52.0,-21.0
CC=C=C1C[C@H](C)[C@H](N)N1>>CC=C=C1CC(C)C=N1.N,54.3,11.0
CC=C=C1C[C@H](C)[C@H](N)N1>>C/C=C\C(=N)CC(C)C=N,55.1,-7.1
CC=C=C1C[C@H](C)[C@H](N)N1>>CC=C=C(N)CC(C)C=N,61.4,9.2
CC=C=C1C[C@H](C)[C@H](N)N1>>C=CC#CNC(N)C(C)C,90.7,19.6
CC=C=C1C[C@H](C)[C@H](N)N1>>CC=C=C(CCC)NC=N,99.7,6.7
CC=C=C1C[C@H](C)[C@H](N)N1>>CC=C=C(CCC)/N=C/N,104.3,4.0
O=P(O)(O)OP(=O)(O)OCC(F)(F)F>>O=P([O-])(OCC(F)(F)F)O[P+](O)(O)O,10.6,10.1
O=P(O)(O)OP(=O)(O)OCC(F)(F)F>>O=P([O-])([OH2+])OP(=O)(O)OCC(F)(F)F,51.7,31.8
O=P(O)(O)OP(=O)(O)OCC(F)(F)F>>O=P(O)(O)OP1(O)(F)OCC(F)(F)O1,86.1,10.5